Computed reactions and their energies (gas phase, no zero-point energy; products apart; ±0.6 kcal/mol)

CC1=C[C@@H](F)[C@H]1PF
1. CC(=C/PF)/C=C/F; ΔE = -5.2 kcal/mol
2. C[C@]12C[C@@H](F)[C@H]1P2F; ΔE = -6.3 kcal/mol
3. CC12C=CC1[PH]2(F)F; ΔE = 5.2 kcal/mol
4. C=C1C=CC1PF.F; ΔE = 15.9 kcal/mol
5. CC1=CC(F)C1=P.F; ΔE = 31.4 kcal/mol
6. C/C=C/C(F)/C=P/F; ΔE = -7.9 kcal/mol

N=C1COC2NC=C12
1. N=CC1=COCC1=N; ΔE = -39.4 kcal/mol
2. N=C(C=O)C1=CNC1; ΔE = -16.4 kcal/mol
3. N=C1CO[C@@H]2N3C[C@@]123; ΔE = 4.0 kcal/mol

COCC(=S)C(O)C#N
1. C=C(S)C(O)C#N.C=O; ΔE = 12.0 kcal/mol
2. CO/C=C(/S)C(O)C#N; ΔE = -1.5 kcal/mol
3. COCC(=S)C=O.[C-]#[NH+]; ΔE = 33.5 kcal/mol
4. COCc1sncc1O; ΔE = -19.0 kcal/mol

C[C@@H](S)[C@@](C)(CO)[C@@H](N)S
1. C[C@@H](S)[C@@](C)(CO)[C@@H]([NH3+])[S-]; ΔE = 10.2 kcal/mol